Isomers by computed energy, kJ/mol (gas phase, no zero-point energy; best shapes found; ±3 kJ/mol)

| isomer | energy |
|---|---|
| CC/C=C1/C(=S)CCC1(C)F | 0 |
| CC/C=C(/C=C=S)C(C)(C)F | 105 |
| CC/C=C1/[C@H](C=S)C[C@]1(C)F | 114 |
| CC(C)(F)/C(=C1/CS1)C1CC1 | 152 |
| CC/C=C(/C1=CS1)C(C)(C)F | 205 |